Calculated relative energies of isomers, kcal/mol (gas phase, electronic energies; best shapes found; ±0.6 kcal/mol)

CNC1(C=O)SP1C < CNC(=C=O)P(C)S < C=[NH+]/C(=C/[O-])P(C)S
0.0, 7.8, 15.6

---

CCCC(=O)P < CCC(=P)OC < C/C=C(\P)OC < COC1(P)CC1 < C=[O+][C-](P)CC
0.0, 14.0, 21.8, 31.0, 66.8

---

CC1(O)CCC(CON)=N1 < CC/C(CON)=N\C(C)=O < CC(=O)CCC(=N)CON < CC1(O)CC=C(CON)N1
0.0, 4.8, 5.8, 7.4

---

CC1(C)CCNCS1 < CN1CCC(C)(C)S1 < C=NCCC(C)(C)S
0.0, 13.4, 17.6